Calculated relative energies of isomers, kcal/mol (electronic energies, gas phase; best shapes found; ±0.7 kcal/mol)

C=C(OC)/C(=C\C)C(C)N < C=C/C(=C(\C)OC)C(C)N < COC1=C([C@H](C)N)[C@@H](C)C1 < CO/C(C)=C1\[C@H](C)[C@@]1(C)N
0, 3, 6, 13